Calculated reaction energies (gas phase, no zero-point energy; products apart; closed-shell steps only; machine-learned potential, ±0.6 kcal/mol)

CCC/C(C)=C/SC(C)(Cl)Br
- C=C(Br)S/C=C(\C)CCC.Cl: ΔE = 17 kcal/mol
- C=C(Cl)Br.CCCC(C)C=S: ΔE = 28 kcal/mol
- C=C.C=C(C)CSC(C)(Cl)Br: ΔE = 28 kcal/mol

C=C(C)N(C)C=C=N
- CC1=[N+](C)[CH-]C(=N)C1: ΔE = -9 kcal/mol

C=CC(=C=C(S)CC)OF
- C=CC(=O)C1=C(CC)S1.F: ΔE = -66 kcal/mol

CN[C@@](C)(O)[C@H](Cl)CF
- CC(=O)C(Cl)CF.CN: ΔE = 11 kcal/mol
- C=C(NC)C(Cl)CF.O: ΔE = 13 kcal/mol
- CN/C(C)=C(/Cl)CF.O: ΔE = 14 kcal/mol
- CNC(C)(O)/C=C/F.Cl: ΔE = 18 kcal/mol
- CNC(C)=O.FCCCl: ΔE = -5 kcal/mol
- C=C(O)C(Cl)CF.CN: ΔE = 23 kcal/mol

CC1(C(=O)O)CC1
- CCC1(C)OC1=O: ΔE = 18 kcal/mol
- C[C@@]12C[C@H]1C2(O)O: ΔE = 46 kcal/mol
- CC1(O)CCC1=O: ΔE = 18 kcal/mol
- CC1(O)CC1.[C-]#[O+]: ΔE = 28 kcal/mol

CC(C)C(C)SN(C)C
- CC(C)SC(C)N(C)C: ΔE = -5 kcal/mol